Loss of hydrogen bromide, calculated (gas phase, electronic energies; closed-shell steps only; machine-learned potential)

(barrier; kJ/mol)
CC[C@@H](/C(O)=C/S)[C@H](C)Br | Br.C/C=C(CC)\C(O)=C\S | 225 ± 3
CO[C@@]1(Br)CCO[C@]1(C)Br | Br.COC1=CCOC1(C)Br | 170 ± 3
CC[C@@H](/C(O)=C/S)[C@H](C)Br | Br.C=CC(CC)/C(O)=C/S | 227 ± 3
C/N=N/C(C)(F)Br | Br.C=C(F)/N=N/C | 227 ± 9
CCC(Br)C(C)=C=C=O | Br.C/C=C\C(C)=C=C=O | 236 ± 9
CCC(Br)C(C)=C=C=O | Br.C/C=C/C(C)=C=C=O | 214 ± 9